Calculated relative energies of isomers, kJ/mol (gas phase, no zero-point energy; best shapes found; from a machine-learned potential, ±2 kJ/mol)

CC1CPC(=O)C1 < C[C@H]1C[C@@H]2OP2C1 < C[C@H]1C[C@H]2OP2C1 < CC1CP=C(O)C1 < CC(C)CP=C=O < CC1C=C(O)PC1 < C=PC(=O)CCC < C=C(C)CC(=O)P < C=CCPC(=C)O
0, 9, 16, 22, 39, 45, 87, 88, 129

---

CC1(C)CCC1=N < CCN=C=C(C)C < CC1C(=N)C1(C)C < CC(C)=C1NC1C < C[C@H]1[C@H]2N1C2(C)C
0, 45, 72, 87, 111